Calculated start, saddle point and product (gas phase, electronic energies; from a machine-learned potential, ±0.8 kcal/mol)

CCc1c(C)noc(=O)c1F → CCC1=C(F)C(=O)O/C1=N/C

19
reactant, positions in Å
C 2.25 -0.11 1.15
C 1.25 -0.53 0.08
C -0.07 0.19 0.04
C -1.14 -0.35 -0.79
C -0.93 -1.59 -1.59
N -2.32 0.17 -0.91
O -2.61 1.33 -0.19
C -1.70 1.96 0.61
O -2.02 2.96 1.19
C -0.38 1.33 0.70
F 0.46 1.98 1.48
H 2.61 0.90 0.99
H 3.10 -0.78 1.11
H 1.81 -0.16 2.14
H 1.70 -0.45 -0.91
H 1.02 -1.59 0.21
H -1.82 -1.79 -2.18
H -0.08 -1.49 -2.26
H -0.75 -2.45 -0.94

19
transition state, 71 kcal/mol above the reactant
C 2.22 -0.11 1.17
C 1.21 -0.51 0.10
C -0.10 0.24 0.09
C -1.16 -0.27 -0.71
C -0.93 -1.71 -1.72
N -2.22 -0.42 -1.25
O -2.66 1.52 0.02
C -1.80 2.13 0.70
O -1.83 3.18 1.32
C -0.43 1.40 0.74
F 0.49 1.97 1.47
H 2.59 0.89 1.02
H 3.06 -0.80 1.12
H 1.79 -0.17 2.16
H 1.68 -0.41 -0.89
H 0.99 -1.57 0.22
H -1.69 -2.03 -2.42
H -0.06 -1.35 -2.24
H -0.76 -2.45 -0.95

19
product, -22 kcal/mol relative to the reactant
C 2.25 -0.11 1.03
C 1.11 -0.45 0.08
C -0.09 0.43 0.20
C -1.40 0.21 -0.47
C -1.08 -1.77 -1.73
N -1.87 -0.65 -1.26
O -2.27 1.23 -0.10
C -1.63 2.08 0.76
O -2.13 3.05 1.25
C -0.27 1.54 0.93
F 0.58 2.17 1.72
H 2.64 0.89 0.84
H 3.06 -0.82 0.90
H 1.92 -0.15 2.07
H 1.47 -0.41 -0.95
H 0.80 -1.49 0.24
H -1.61 -2.22 -2.57
H -0.08 -1.49 -2.06
H -0.99 -2.53 -0.95

Changing bonds at start, saddle and product (Å; atoms numbered as listed): C4–C5 1.50, 1.77, 2.37; N6–O7 1.39, 2.36, 2.25; C4–O7 2.30, 2.43, 1.40; C5–N6 2.34, 1.87, 1.45